Calculated relative energies of isomers, kcal/mol (gas phase, electronic energies; best shapes found; machine-learned potential, ±0.8 kcal/mol)

C[C@@H]1C(F)=C[C@@](F)(Cl)C1(C)C  0.0
CC(C)[C@@H]1C[C@](F)(Cl)C=C1F  1.1
CC(C)C(C)C(F)=C=C(F)Cl  40.6